Easiest reactions found, calculated (gas phase, electronic energies; products apart; closed-shell steps only; ±0.6 kcal/mol)

# CC(C)C1CNSC1
* CC(C)C(C=S)CN, ΔE 7.6 kcal/mol; Ea = 70.8 kcal/mol
* C=C(CSN)C(C)C, ΔE 10.6 kcal/mol; Ea = 78.9 kcal/mol
* CC(C)C1[CH-][S+]=NC1.[H][H], ΔE 52.8 kcal/mol; Ea = 80.9 kcal/mol  (loss of hydrogen)
* C=NSCCC(C)C, ΔE 12.2 kcal/mol; Ea = 102.6 kcal/mol